Computed reactant, transition state and product (gas phase, no zero-point energy; machine-learned potential, ±3 kJ/mol)

C=[N+]([O-])[O-].CSCC(=O)Cl → CSCC(=O)C[N+](=O)[O-].[Cl-] (substitution at carbon)

17
reactant, positions in Å
C -0.33 0.18 -0.47
C -0.08 -0.96 0.47
O 0.45 -1.99 0.20
Cl -0.80 -0.72 2.08
S -2.03 0.13 -1.06
C -1.97 -1.40 -2.02
H -0.17 1.16 0.01
H 0.35 0.07 -1.31
H -2.95 -1.54 -2.45
H -1.72 -2.25 -1.40
H -1.23 -1.31 -2.83
C 2.24 1.03 1.23
N 1.39 1.95 1.65
O 0.73 2.65 0.79
O 1.17 2.13 2.89
H 2.78 0.48 1.97
H 2.46 1.01 0.17

17
transition state, 5 kJ/mol above the reactant
C -0.42 0.39 -0.45
C 0.03 -0.68 0.50
O 0.52 -1.73 0.18
Cl -0.76 -0.54 2.12
S -2.11 0.11 -1.02
C -1.88 -1.45 -1.89
H -0.39 1.38 0.01
H 0.25 0.38 -1.31
H -2.85 -1.72 -2.31
H -1.55 -2.23 -1.21
H -1.16 -1.34 -2.69
C 1.97 0.69 1.06
N 1.50 1.86 1.55
O 1.12 2.76 0.74
O 1.35 2.01 2.79
H 2.37 0.00 1.79
H 2.31 0.72 0.04

17
product, -147 kJ/mol relative to the reactant
C -1.09 0.12 0.16
C 0.17 -0.68 0.39
O 0.44 -1.73 -0.15
Cl -1.21 0.87 3.47
S -2.20 -0.53 -1.08
C -1.14 -0.37 -2.53
H -1.61 0.18 1.13
H -0.80 1.14 -0.08
H -1.74 -0.64 -3.40
H -0.29 -1.03 -2.46
H -0.81 0.66 -2.64
C 1.13 -0.08 1.41
N 2.13 0.78 0.72
O 1.80 1.31 -0.33
O 3.21 0.93 1.27
H 0.59 0.53 2.15
H 1.69 -0.86 1.91

Bond lengths, start to saddle to product (Å; atoms in order): C2-Cl4 1.78, 1.81, 3.72; C2-C12 3.16, 2.44, 1.53